Calculated reaction energies (electronic energies, gas phase; products apart; closed-shell steps only; machine-learned potential, ±0.5 kcal/mol)

C[C:1]#C[P:2](C)[CH3:3]>>C[C:1](=C=[P:2]C)[CH3:3]
broken P2–C3; formed C1–C3
ΔE +3 kcal/mol

CP(C)C#[C:1][CH3:2]>>CP(C)#C[CH:1]=[CH2:2]
broken C2–H3; formed C1–H3
ΔE +43 kcal/mol

CP(C)[C:1]#[C:2][CH3:3]>>CP(C)[C:1]1=[CH:2][CH2:3]1
broken C3–H4; formed C1–C3, C2–H4
ΔE +24 kcal/mol

CP(C#[C:1]C)[CH3:2]>>CP(=C=[CH:1]C)=[CH2:2]
broken C2–H3; formed C1–H3
ΔE +43 kcal/mol

C[P:2](C#C[CH3:1])[CH3:3]>>C[P:2]=C=C=[CH2:1].[CH4:3]
broken C1–H4, P2–C3; formed C3–H4
ΔE +32 kcal/mol

CC#[C:1][P:2](C)[CH3:3]>>CC#[CH:1].C[P:2]=[CH2:3]
broken C1–P2, C3–H4; formed C1–H4
ΔE +37 kcal/mol

C=C[CH2:3][C:1]#[C:2]CCc1ccccc1>>C=C[CH:3]1[CH:1]=[C:2]1CCc1ccccc1
broken C3–H4; formed C1–H4, C2–C3
ΔE +17 kcal/mol

C(#[C:1]CCc1ccccc1)[CH2:2][CH:3]=[CH2:4]>>C(=[CH:1]CCc1ccccc1)=[CH2:2].[CH:3]#[CH:4]
broken C2–C3, C4–H5; formed C1–H5
ΔE +40 kcal/mol

CP(C)[C:1]#C[CH2:2][O:3]C(F)(F)F>>CP(C)[C:1](=C=[CH2:2])[O:3]C(F)(F)F
broken C2–O3; formed C1–O3
ΔE +4 kcal/mol

C[P:2](C#C[CH2:1]OC(F)(F)F)[CH3:3]>>C[P:2]=C=C=[CH:1]OC(F)(F)F.[CH4:3]
broken C1–H4, P2–C3; formed C3–H4
ΔE +30 kcal/mol

C[P:2]([C:1]#CCOC(F)(F)F)[CH3:3]>>C[P:2]=[CH2:3].FC(F)(F)OCC#[CH:1]
broken C1–P2, C3–H4; formed C1–H4
ΔE +37 kcal/mol

CN(C)C[C:1]#C[CH2:2][C:3](=O)[OH:4]>>CN(C)C[CH:1]=C=[CH2:2].O=[C:3]=[O:4]
broken C2–C3, O4–H5; formed C1–H5
ΔE -5 kcal/mol

CN(C)CC#C[CH2:1][C:2](=O)[OH:3]>>CN(C)CC#C[CH:1]=[C:2]=O.[OH2:3]
broken C1–H4, C2–O3; formed O3–H4
ΔE +34 kcal/mol

CN(C)C[C:2]#[C:1][CH2:3]C(O)=[O:4]>>CN(C)C[c:2]1[cH:1][cH:3]c(O)[o:4]1
broken C3–H5; formed C1–H5, C2–O4
ΔE -11 kcal/mol

CN(C)[CH2:1]C#C[CH2:2][C:3](=O)O>>CN(C)[CH:1]=C=C=[CH2:2].O=[CH:3]O
broken C1–H4, C2–C3; formed C3–H4
ΔE +29 kcal/mol